C1=C(C2CO2)C1 with 5 partners: lowest calculated barriers found (gas phase, electronic energies; relative to the pair in contact; products in contact; machine-learned potential, ±2 kJ/mol)

| partner | products | barrier (kJ/mol) | reaction energy (kJ/mol) |
|---|---|---|---|
| bromide | [O-]C/C=C1\CC1Br | 104 | 71 |
| nitronium | C1=C(C2CO2)[CH+]1.O=[NH+][O-] | 42 | -178 |
| borohydride | B.CC([O-])C1=CC1 | 80 | 5 |
| chloride | [O-]CC(Cl)C1=CC1 | 83 | 70 |
| cyanide | N#C[C@H]1C[C-]1[C@H]1CO1 | 58 | -50 |